[1,2] hydrogen shift, calculated barrier and reaction energy (electronic energies, gas phase; closed-shell steps only; from a machine-learned potential, ±0.7 kcal/mol)

barrier, reaction energy in kcal/mol
CC/C(OCN)=C(\S)C(O)P>>CC/C(=[O+]\CN)[C@@H]([S-])[C@@H](O)P  44.4  +33.8
CC1CC(F)=C/C1=N\O>>CC1CC(F)=C/C1=[NH+]\[O-]  56.6  +12.9
CC1=NCC(Cl)C1>>CC1=[NH+][CH-]C(Cl)C1  75.3  +35.4
CC1=NC[C@@](C)(N)[C@@]1(C)CN>>CC1=[NH+][CH-][C@@](C)(N)[C@@]1(C)CN  79.5  +42.0
PC[C@@]12C=NN[C@@H](C1)NP2>>PC[C@@]12[C]NN[C@@H](C1)NP2  82.6  +38.0
C[C@@H]1C[C@@H](Br)N(C)[C@H]1N>>CC1C[C-](Br)[NH+](C)C1N  84.2  +56.8